Calculated reactions, lowest barriers found (gas phase, no zero-point energy; products apart; closed-shell steps only; from a machine-learned potential)

reaction, barrier, reaction energy (kcal/mol)
CC1CCN=C(F)C1=O -> CC1=C(O)C(F)=NCC1 | 76.8 ± 0.6 | 3.7 ± 0.6
CC1CCN=C(F)C1=O -> CC1CC=NC(F)=C1O | 77.9 ± 0.6 | 10.6 ± 0.6
CC1CCN=C(F)C1=O -> O=C1[C@@H]2CCN[C@@]1(F)C2 | 79.0 ± 2.1 | 18.2 ± 0.6
CC1CCN=C(F)C1=O -> C=CCC/N=C(/F)C=O | 85.6 ± 0.6 | 30.7 ± 0.6
CC1CCN=C(F)C1=O -> CCC/C=N\C(F)=C=O | 117.7 ± 0.6 | 42.0 ± 0.6
C=CCC(F)B(C)N -> C=C/C=C/B(C)N.F | 56.9 ± 0.6 | 6.6 ± 0.6
C=CCC(F)B(C)N -> C[C@@H]1CB(N)[C@@H](F)C1 | 63.9 ± 0.6 | -10.9 ± 0.6
C=CCC(F)B(C)N -> CB1N[C@@H](C)C[C@H]1F | 78.8 ± 0.6 | -10.6 ± 0.6
C=CCC(F)B(C)N -> C.C=CCC(F)B=N | 83.6 ± 0.6 | 37.8 ± 0.6
C=CCC(F)B(C)N -> CB1NCCCC1F | 87.6 ± 0.6 | -11.8 ± 0.6
C=CCC(F)B(C)N -> C=CCCF.CB=N | 90.7 ± 0.6 | 32.1 ± 0.6
C=CCC(F)B(C)N -> NB1CCCCC1F | 99.0 ± 0.6 | -18.1 ± 0.6
C=C(PF)C(S)(CC)CF -> CCC(S)(CF)/C(C)=P\F | 46.2 ± 0.7 | -4.9 ± 0.7
C=C(PF)C(S)(CC)CF -> C/C(PF)=C(/S)CF.C=C | 58.1 ± 0.7 | 24.9 ± 0.7
C=C(PF)C(S)(CC)CF -> CC[C@@]1(CF)S[C@]1(C)PF | 58.7 ± 0.7 | -4.2 ± 0.7
C=C(PF)C(S)(CC)CF -> CC[C@@](S)(CF)[C@@H]1CP1F | 60.5 ± 0.7 | -4.9 ± 0.7
C=C(PF)C(S)(CC)CF -> C=C(PF)C(=S)CF.CC | 83.8 ± 0.7 | 17.6 ± 0.7